Calculated reactions, lowest barriers found (electronic energies, gas phase; reactants and products apart; closed-shell steps only)

reaction, barrier, reaction energy (kcal/mol)
C=C(C)CN=[N+]=[N-].c1c[nH]cn1>>C=C(C)CN1N=N[C@@H]2NC=N[C@@H]21,27.1 ± 0.8,-10.8 ± 0.8
O=C(F)[C@@H](F)[C@@H]1COC=N1>>C/C(=N\C=O)C(F)C(=O)F,69.4 ± 0.7,3.5 ± 0.7
O=C(F)[C@@H](F)[C@@H]1COC=N1>>O[C@@]1(F)[C@@H](F)C2=[N+]1[CH-]OC2,87.8 ± 0.8,74.3 ± 0.7
FB(F)F.[N-]=[N+]=NCc1ccc(C(F)(F)F)cc1>>C=C1C=CC(C(F)(F)F)=CC1N([N+]#N)[B-](F)(F)F,34.1 ± 1.3,18.2 ± 1.3
FB(F)F.[N-]=[N+]=NCc1ccc(C(F)(F)F)cc1>>N#[N+]N([B-](F)(F)F)[C@@]12C=CC(C(F)(F)F)=C[C@@H]1C2,61.4 ± 1.3,23.1 ± 1.3
CCOC(Br)(CC)SC(=O)Cl>>Br.C/C=C(/OCC)SC(=O)Cl,35.6 ± 0.8,19.7 ± 0.8
CCOC(Br)(CC)SC(=O)Cl>>CCOC(Br)(CC)OC(=S)Cl,48.2 ± 0.8,20.4 ± 0.8
CCOC(Br)(CC)SC(=O)Cl>>CCC(=S)Br.CCOC(=O)Cl,55.0 ± 0.8,10.2 ± 0.8
CCOC(Br)(CC)SC(=O)Cl>>C=C.CCC(O)(Br)SC(=O)Cl,63.9 ± 0.8,17.4 ± 0.8
CCOC(Br)(CC)SC(=O)Cl>>CCOC(Br)(CC)SCl.[C-]#[O+],64.6 ± 0.8,13.2 ± 0.8
C[C@@H](N)[C@]1(C)OCCC1=O>>C[C@H]1NCCC(=O)[C@@]1(C)O,73.2 ± 0.7,-5.3 ± 0.7
C[C@@H](N)[C@]1(C)OCCC1=O>>C[C@@H](N)[C@]1(C)[OH+]CC=C1[O-],73.3 ± 0.7,53.0 ± 0.7
C[C@@H](N)[C@]1(C)OCCC1=O>>C=C(C(=O)CCO)C(C)N,73.9 ± 0.7,11.3 ± 0.7
C[C@@H](N)[C@]1(C)OCCC1=O>>C/C(N)=C(/C)C(=O)CCO,74.7 ± 0.7,5.0 ± 0.7
C[C@@H](N)[C@]1(C)OCCC1=O>>C[C@@H](N)[C@]1(C)OCC=C1O,78.1 ± 0.7,13.4 ± 0.7
C[C@@H](N)[C@]1(C)OCCC1=O>>C[C@@H](N)[C@]1(C)OC[C@H]1C=O,84.8 ± 2.1,23.1 ± 0.7
NN1C=C1O.O=C(Cl)P1CO1>>Cl.NN1C=C1OC(=O)P1CO1,21.1 ± 0.8,-0.8 ± 0.8
C=CC(CC)CBr>>Br.C=CC(=C)CC,55.1 ± 0.5,16.2 ± 0.5
C=CC(CC)CBr>>C/C=C/CBr.C=C,60.7 ± 0.5,24.5 ± 0.5
C=CC(CC)CBr>>C/C=C\CBr.C=C,60.7 ± 0.5,25.7 ± 0.5
C=CC(CC)CBr>>CC[C@@H]1[C@H](C)[C@H]1Br,78.8 ± 2.1,6.5 ± 0.5
C=CC(CC)CBr>>C=C.CC/C=C\Br,80.2 ± 2.1,26.8 ± 0.5
C=CC(CC)CBr>>C[C@@H]1C(CBr)[C@H]1C,80.3 ± 2.1,3.7 ± 0.5
C=CC(CC)CBr>>C=C.CC/C=C/Br,81.5 ± 2.1,27.2 ± 0.5
C=CC(CC)CBr>>BrCC1CCCC1,103.7 ± 0.5,-15.5 ± 0.5
C=C(CO)C(C)(N)C=S>>C=C1CO[C@@H](S)[C@@]1(C)N,30.5 ± 0.6,-8.0 ± 0.7
C=C(CO)C(C)(N)C=S>>CC1(N)CSC/C1=C\O,47.9 ± 2.1,-19.4 ± 0.6
C=C(CO)C(C)(N)C=S>>CC1(N)CSC/C1=C/O,52.4 ± 2.1,-23.3 ± 0.7
C=C(CO)C(C)(N)C=S>>C=C(CO)[C@@]1(N)C[C@@H]1S,68.4 ± 0.6,8.7 ± 0.6
C=C(CO)C(C)(N)C=S>>C[C@@H](C=O)[C@](C)(N)C=S,72.7 ± 0.6,-9.8 ± 0.6
C=C(CO)C(C)(N)C=S>>C[C@]1(C=S)N[C@@]1(C)CO,79.4 ± 0.7,7.9 ± 0.6